Easiest reactions found, calculated (electronic energies, gas phase; relative to separate molecules; products apart, ions in contact; closed-shell steps only; machine-learned potential)

product, barrier, reaction energy (kcal/mol)

Reactions of CCCO[C@@]1(C)C[C@@H]1C
CC/C=C(\C)OCCC	70.7 ± 0.4	-10.2 ± 0.4
C=C1CC1C.CCCO	76.2 ± 0.4	28.9 ± 0.4
CC1=C(C)C1.CCCO	81.7 ± 0.4	37.3 ± 0.4

Reactions of CP(C)C1(CN)OCO1
C=O.CP(C)C(=O)CN	37.6 ± 0.6	-2.2 ± 0.7

Reactions of N#CCCC(=O)C(O)CCO
N#CCC[C@@]1(O)OCC[C@H]1O	42.8 ± 0.8	-2.1 ± 0.8
C=CC(=O)CCC#N.C=O.O	71.9 ± 0.8	34.6 ± 0.8
C=CC(O)C(=O)CCC#N.O	75.3 ± 0.8	14.6 ± 0.8
N#CCCC(=O)OCCCO	85.0 ± 0.8	-7.1 ± 0.8
N=C1CCC(=O)C1(O)CCO	93.1 ± 1.0	1.1 ± 0.8
N=C=CCC(=O)C(O)CCO	94.1 ± 0.8	27.0 ± 0.8
N=C1C[C@@H]1C(=O)[C@@H](O)CCO	94.7 ± 0.8	37.4 ± 0.8
CCO.N#CCCC(=O)C=O	98.3 ± 0.8	22.2 ± 0.8
C=O.CC(O)C(=O)CCC#N	98.4 ± 0.8	19.7 ± 0.8
N=C1C[C@@H]1C(=O)[C@H](O)CCO	99.0 ± 0.8	40.3 ± 0.8

Reactions of CONCC#N.O=C(F)N=S
CO/N=C/C#N.O/C(F)=N/S	41.6 ± 2.2	-20.1 ± 0.8
CO/[NH+]=C\C#N.O/C(F)=N/[S-]	48.0 ± 2.1	18.5 ± 2.1
N#CCNOC/[N+]([S-])=C(\O)F	49.2 ± 2.2	-18.1 ± 0.8